Calculated start, saddle point and product (electronic energies, gas phase; ±3 kJ/mol)

CCSC(=S)OC#CC=O → C=C.O=CC#COC(=S)S (loss of ethylene)

16
reactant, positions in Å
C 2.46 0.39 -1.97
C 1.23 1.28 -2.05
S -0.32 0.36 -1.91
C -0.45 0.16 -0.19
S 0.49 0.67 1.01
O -1.62 -0.59 -0.01
C -1.95 -0.91 1.21
C -2.35 -1.27 2.29
C -2.73 -1.65 3.62
O -3.77 -2.22 3.89
H 2.45 -0.35 -2.77
H 3.36 1.00 -2.08
H 2.50 -0.12 -1.02
H 1.15 1.77 -3.02
H 1.23 2.04 -1.27
H -2.00 -1.40 4.40

16
transition state, 204 kJ/mol above the reactant
C 2.25 0.38 -1.52
C 1.44 0.95 -2.48
S -0.67 1.88 -1.47
C -0.70 0.94 -0.13
S 0.60 0.71 0.92
O -1.87 0.19 0.06
C -1.95 -0.57 1.11
C -2.13 -1.30 2.05
C -2.22 -2.16 3.21
O -3.10 -2.97 3.38
H 2.29 -0.70 -1.44
H 3.16 0.91 -1.23
H 1.57 0.63 -0.35
H 0.77 0.35 -3.07
H 1.62 1.96 -2.83
H -1.42 -2.03 3.95

16
product, 123 kJ/mol relative to the reactant
C 3.24 0.47 -1.74
C 2.33 1.01 -2.54
S -1.31 1.50 -1.73
C -1.29 0.61 -0.39
S 0.08 -0.08 0.45
O -2.51 0.32 0.23
C -2.51 -0.42 1.30
C -2.61 -1.10 2.29
C -2.62 -1.94 3.47
O -3.63 -2.31 4.02
H 3.37 -0.60 -1.67
H 3.89 1.08 -1.13
H 0.95 0.39 -0.46
H 1.68 0.40 -3.15
H 2.20 2.08 -2.62
H -1.62 -2.23 3.83

Bond lengths, start to saddle to product (Å; atoms in order): C1-H13 1.09, 1.37, 2.62; C2-S3 1.80, 2.52, 3.76; S5-H13 2.96, 1.60, 1.34